Calculated reactions, lowest barriers found (electronic energies, gas phase; relative to separate molecules; products apart, ions in contact)

Reactions of C[C@@]1(S)NCC[C@H](O)S1
  CC1=[NH+]CCC(O)S1.[SH-]   ΔE = 90 ± 3 kJ/mol, barrier 92 ± 3 kJ/mol  (dissociation)
  C[C@@]1([S-])[NH2+]CC[C@H](O)S1   ΔE = 55 ± 3 kJ/mol, barrier 122 ± 3 kJ/mol  ([1,3] hydrogen shift)
  C/C(S)=N/CCC(O)S   ΔE = 36 ± 3 kJ/mol, barrier 139 ± 3 kJ/mol
  CC(=S)NCCC(O)S   ΔE = -6 ± 3 kJ/mol, barrier 153 ± 3 kJ/mol
  CC(S)(S)NCCC=O   ΔE = 54 ± 3 kJ/mol, barrier 211 ± 3 kJ/mol

---

Reactions of N#CC1(N)NCCS1
  [C-]#N.[NH2+]=C1NCCS1   ΔE = 51 ± 3 kJ/mol, barrier 137 ± 2 kJ/mol  (dissociation)
  N#C/C(N)=N\CCS   ΔE = 16 ± 2 kJ/mol, barrier 169 ± 2 kJ/mol
  N#C/C(N)=N/CCS   ΔE = 19 ± 2 kJ/mol, barrier 171 ± 2 kJ/mol
  N#CC(=N)NCCS   ΔE = 10 ± 2 kJ/mol, barrier 191 ± 2 kJ/mol
  N.N#CC1=NCCS1   ΔE = 29 ± 2 kJ/mol, barrier 216 ± 2 kJ/mol  (loss of ammonia)

---

Reactions of N=CC(N)=O.NCC#CCS
  NCC#CCSC(N)C(N)=O   ΔE = -86 ± 3 kJ/mol, barrier 144 ± 3 kJ/mol  (addition)
  N=CC(N)(O)C(=C=CN)CS   ΔE = -10 ± 3 kJ/mol, barrier 156 ± 3 kJ/mol  (addition)
  N=CC(=O)N/C(=C/CS)CN   ΔE = -148 ± 3 kJ/mol, barrier 284 ± 3 kJ/mol  (addition)
  NCC#CCSNCC(N)=O   ΔE = -45 ± 3 kJ/mol, barrier 286 ± 3 kJ/mol  (addition)

---

Reactions of C1=CCCC1.C=[O+][O-]
  C1C[C@@H]2COO[C@@H]2C1   ΔE = -288 ± 1 kJ/mol, barrier -9 ± 1 kJ/mol  ([3+2] cycloaddition)
  C1=CCC=C1.COO   ΔE = -134 ± 1 kJ/mol, barrier 72 ± 2 kJ/mol
  OOCC1C=CCC1   ΔE = -221 ± 1 kJ/mol, barrier 106 ± 1 kJ/mol  (addition)